Calculated relative energies of isomers, kcal/mol (gas phase, no zero-point energy; best shapes found; ±0.8 kcal/mol)

CC1C=NC(=O)C(N)=C1C[SiH3] < C[C@@H]1C=NC(O)=C(N)[C@]12C[SiH2]2 < C[C@@H]1C=N[C@@]2(O)C(=N)[C@@]12C[SiH3]
0.0, 27.3, 46.1